Lowest calculated barriers found (gas phase, electronic energies; products apart; closed-shell steps only; from a machine-learned potential)

C=CC(N=C)N=C=N

| product | barrier (kcal/mol) | reaction energy (kcal/mol) |
|---|---|---|
| C=N/C=C/CNC#N | 27.9 ± 0.6 | -5.5 ± 0.6 |
| C#N.C=C/C=N/C=N | 48.7 ± 0.6 | 2.4 ± 0.6 |
| C=C=CN=C.N#CN | 53.1 ± 0.6 | 25.9 ± 0.6 |
| C=NC1(N=C=N)CC1 | 60.0 ± 0.6 | 2.8 ± 0.6 |
| C=NC1=NC(=N)CC1 | 64.1 ± 2.1 | -26.1 ± 0.6 |
| C#C.C=N/C=N/C=N | 74.5 ± 0.6 | 39.9 ± 0.6 |
| C=CC(N=C)NC#N | 78.8 ± 0.6 | -3.4 ± 0.6 |


C=C(C=O)/N=C\O

| product | barrier (kcal/mol) | reaction energy (kcal/mol) |
|---|---|---|
| C/C(C=O)=N\C=O | 30.8 ± 0.5 | -2.0 ± 0.5 |
| C=C1N=COC1O | 36.5 ± 0.5 | -3.2 ± 0.5 |
| O=CC1=NC(O)C1 | 58.6 ± 0.5 | 18.0 ± 0.5 |


C=C(NOC)N/C(=C/N)CC

| product | barrier (kcal/mol) | reaction energy (kcal/mol) |
|---|---|---|
| C=O.CC/C(=C\N)NC(C)=N | 28.2 ± 0.8 | -34.9 ± 0.8 |
| C#CNOC.CCC(=N)CN | 72.5 ± 0.8 | 41.8 ± 0.8 |
| CCC1=N[C@H](NOC)C[C@@H]1N | 75.7 ± 0.8 | -20.5 ± 0.8 |
| C=C(N=C=CN)NOC.CC | 108.8 ± 0.8 | 33.4 ± 0.8 |


CC[Si](O)(CO)OC

| product | barrier (kcal/mol) | reaction energy (kcal/mol) |
|---|---|---|
| CC.CO[Si]1(O)CO1 | 60.6 ± 0.6 | 15.2 ± 0.6 |
| CC.CO[Si](=O)CO | 63.1 ± 0.6 | 37.5 ± 0.6 |
| CCC[Si](O)(O)OC | 66.5 ± 0.6 | -44.3 ± 0.6 |
| CC[Si]([O-])(OC)[OH+]C | 67.6 ± 0.6 | 13.7 ± 0.6 |
| C=O.CC[SiH](O)CO | 74.7 ± 0.6 | 54.4 ± 0.6 |
| CC[Si](O)(C=O)OC.[H][H] | 92.6 ± 0.6 | 29.4 ± 0.6 |